CC(=O)CCN=C=S with 6 partners: lowest calculated barriers found (gas phase, electronic energies; relative to separate molecules; ±0.8 kcal/mol)

isoprene: CC1=CCOC(C)(CCN=C=S)C1, barrier 31.4 kcal/mol, ΔE -20.9 kcal/mol
dimethylborane: CB(C)OC(C)CCN=C=S, barrier 5.5 kcal/mol, ΔE -54.2 kcal/mol
vinyl alcohol: CC(O)(CC=O)CCN=C=S, barrier 18.1 kcal/mol, ΔE -20.1 kcal/mol
phosphaethene: CPO/C(C)=C\CN=C=S, barrier 22.4 kcal/mol, ΔE -24.4 kcal/mol
ammonia: CC(N)(O)CCN=C=S, barrier 31.0 kcal/mol, ΔE -7.6 kcal/mol
hydroxyborane: CC(=O)CCN(BO)C=S, barrier 13.1 kcal/mol, ΔE -46.7 kcal/mol